Calculated reactions, lowest barriers found (gas phase, no zero-point energy; relative to the pair in contact; products in contact; from a machine-learned potential, ±0.6 kcal/mol)

Reactions of F.[CH2-]C#COC(F)(F)F

| product | reaction energy (kcal/mol) | barrier (kcal/mol) |
|---|---|---|
| [CH2-]/C(F)=C\OC(F)(F)F | -1 | 17 |
| C=C=CF.[O-]C(F)(F)F | -20 | 30 |
| C=C=C[O-].FC(F)(F)F | +10 | 59 |

Reactions of CC=O.[O-]C(F)(F)F

| product | reaction energy (kcal/mol) | barrier (kcal/mol) |
|---|---|---|
| CC(F)OC([O-])(F)F | +1 | 32 |